[1,5] shift of a group, calculated reaction energy and barrier (electronic energies, gas phase; closed-shell steps only; from a machine-learned potential)

reaction energy, barrier in eV
COC(=N)/C=C(/F)OC | C[O+](C)C(=N)/C=C(\[O-])F | 1.19 ± 0.03 | 2.97 ± 0.03
C[C@@H]1C=CC=N[C@@]1(C)O | CN1C=CC=CC1(C)O | 0.14 ± 0.03 | 3.14 ± 0.03
C=C/C(=N\C(F)=C(\C)Cl)NN | CC(Cl)=C=N/C(=C\CF)NN | 0.94 ± 0.03 | 2.27 ± 0.03
[O-]CC(Cl)C1CC1 | [CH2-][C@@H]1COC[C@@H]1Cl | 1.00 ± 0.02 | 2.93 ± 0.09
CCC1PC=NC=C1C | CCC1N=CC(C)=CP1 | -0.06 ± 0.03 | 2.70 ± 0.03
CC1=CC(C)(Cl)N=C1 | CC1=CN=C(C)C1Cl | 0.02 ± 0.02 | 1.29 ± 0.02